Lowest calculated barriers found (gas phase, electronic energies; reactants and products apart)

reaction, barrier, reaction energy (eV)
CC#CPCN.CC(Cl)=C=NCl>>C/C(Cl)=C(/PCN)C(C)(Cl)C#N  0.81 ± 0.09  -3.33 ± 0.04
CC#CPCN.CC(Cl)=C=NCl>>CC(=C=PCN)C(C)(Cl)C#N.Cl  0.89 ± 0.09  -2.55 ± 0.04
CC#CPCN.CC(Cl)=C=NCl>>C=C(Cl)C(=N\Cl)/C(=C/C)PCN  1.28 ± 0.04  -1.92 ± 0.04
[BH3-]O/C(=C\C=[S+]\C)OC>>BO/C(=C\CSC)OC  0.82 ± 0.03  -0.75 ± 0.03
[BH3-]O/C(=C\C=[S+]\C)OC>>COC1=C/C(=[S+]/C)[BH2-]O1.[H][H]  2.23 ± 0.03  -0.29 ± 0.03
CC1=NS1.CC1N=NCN1>>C[C@@H]1[N-]N([C@]2(C)N=[S+]2)CN1  0.74 ± 0.03  0.37 ± 0.09
C=NC(C)(F)N=C(C)C>>C=NC(=C)N=C(C)C.F  1.63 ± 0.03  0.72 ± 0.03
C=NC(C)(F)N=C(C)C>>C=N/C(C)=N\C(=C)C.F  1.89 ± 0.03  0.67 ± 0.03
C=NC(C)(F)N=C(C)C>>CC(C)=N/C(C)=N/CF  1.98 ± 0.03  -0.10 ± 0.03
C=NC(C)(F)N=C(C)C>>CC#N.CC/N=C(/C)F  3.52 ± 0.03  -0.17 ± 0.03